Calculated reactions, lowest barriers found (electronic energies, gas phase; products apart; closed-shell steps only)

product, barrier, reaction energy (kcal/mol)

NN[C@@H](O)OO[C@H](O)CO
NNC=O.OCC(O)OO	39.1 ± 0.7	+3.2 ± 0.7
NNC(O)OO.O=CCO	51.0 ± 0.7	+19.2 ± 0.7
OS[C@@]12C[C@@H]1NN2
C=CNN[C]SO	37.4 ± 0.5	-5.3 ± 0.5
N=CCC(=N)SO	41.4 ± 2.1	-56.5 ± 0.5
[NH-]/[NH+]=C\C[C]SO	49.4 ± 0.5	+11.9 ± 0.5
OS[C@@]12[CH-][C@@H]1[NH2+]N2	70.3 ± 0.5	+60.0 ± 0.5  (hydrogen shift)
CC1NN=C1SO	73.4 ± 0.5	-19.9 ± 0.5
CNN[C@@]1(NC)C[C@@H]1F
CNC(=N)CC(F)NC	52.5 ± 2.1	-58.8 ± 0.6
CN.CN/N=C1\CC1F	53.9 ± 0.6	+22.5 ± 0.6  (loss of methylamine)
C/N=C1/CC1F.CNN	86.4 ± 0.6	+29.0 ± 0.6
C[C@@H]1C[C@](C)(O)CO1
CC1=CC(C)OC1.O	69.2 ± 0.3	+14.3 ± 0.3  (loss of water)
C=CCC(C)(O)CO	69.4 ± 0.3	+11.3 ± 0.3
C=C1COC(C)C1.O	74.3 ± 0.3	+17.1 ± 0.3  (loss of water)
CC1=COC(C)C1.O	76.4 ± 0.3	+11.8 ± 0.3  (loss of water)
COC(C)CC(C)=O	85.1 ± 0.3	+6.9 ± 0.3
CC(=O)COC(C)C	86.5 ± 0.3	+6.3 ± 0.3
C/C=C\C(C)(O)CO	87.1 ± 0.3	+14.1 ± 0.3
C.CC1CC(=O)CO1	89.3 ± 0.4	+9.8 ± 0.3  (loss of methane)